Calculated reactions, lowest barriers found (gas phase, electronic energies; relative to separate molecules; products apart, ions in contact; closed-shell steps only; machine-learned potential)

Reactions of CCN1CCC12NS2
- CCN1CC/C1=[NH+]\[S-]: barrier 16.8 ± 0.6 kcal/mol   reaction energy -5.6 ± 0.6 kcal/mol  (ring opening)
- CCN1CCC1=S=N: barrier 31.1 ± 0.6 kcal/mol   reaction energy 16.0 ± 0.6 kcal/mol  (ring opening)
- CCN1CCNC1=S: barrier 60.5 ± 2.1 kcal/mol   reaction energy -53.6 ± 0.6 kcal/mol
- C1CC2(N1)NS2.C=C: barrier 80.8 ± 0.6 kcal/mol   reaction energy 27.1 ± 0.6 kcal/mol  (loss of ethylene)

Reactions of N.NCCC(N)=O
- NCCC(N)(N)O: barrier 43.0 ± 0.5 kcal/mol   reaction energy 5.0 ± 0.5 kcal/mol  (addition)
- CCN.NC(N)=O: barrier 83.4 ± 0.5 kcal/mol   reaction energy -1.7 ± 0.5 kcal/mol

Reactions of CC(Cl)=C=C=C(N)Br
- Br.CC(Cl)=C=C=C=N: barrier 36.9 ± 0.6 kcal/mol   reaction energy 22.6 ± 0.6 kcal/mol  (loss of hydrogen bromide)
- CC(Cl)C#CC(=N)Br: barrier 49.7 ± 0.6 kcal/mol   reaction energy -9.1 ± 0.6 kcal/mol  ([1,5] hydrogen shift)
- CC(Cl)=C=CC(=N)Br: barrier 49.7 ± 0.6 kcal/mol   reaction energy -15.5 ± 0.6 kcal/mol  ([1,3] hydrogen shift)
- C/C(Cl)=C\C(Br)=C=N: barrier 62.9 ± 0.7 kcal/mol   reaction energy -13.6 ± 0.6 kcal/mol
- C=C=C=C=C(N)Br.Cl: barrier 64.4 ± 0.6 kcal/mol   reaction energy 28.0 ± 0.6 kcal/mol  (loss of hydrogen chloride)
- C=C(Cl)C#CC(N)Br: barrier 65.0 ± 0.6 kcal/mol   reaction energy -4.1 ± 0.6 kcal/mol  ([1,5] hydrogen shift)

Reactions of C[C@@H]1C[C@@]2(CO2)S1
- C[C@@H]1C[C@H](C=O)S1: barrier 46.4 ± 0.5 kcal/mol   reaction energy -20.6 ± 0.5 kcal/mol

Reactions of CC(=O)Nc1ccc(N)cc1.O=[O+][O-]
- CC(=O)[NH+]=C1C=CC(=N)C=C1.[O-]OO: barrier 9.3 ± 2.2 kcal/mol   reaction energy -0.3 ± 2.2 kcal/mol  (hydrogen transfer between molecules)
- CC(=O)N=C1C=CC(=[NH2+])C=C1.[O-]OO: barrier 9.7 ± 2.2 kcal/mol   reaction energy 2.1 ± 2.2 kcal/mol  (hydrogen transfer between molecules)
- CC(=O)NC1=CC=C(N)[C@@H]2OOO[C@H]12: barrier 12.3 ± 2.2 kcal/mol   reaction energy -25.7 ± 1.0 kcal/mol  ([3+2] cycloaddition)
- CC(=O)Nc1ccc(N)c(OOO)c1: barrier 33.4 ± 2.2 kcal/mol   reaction energy -45.8 ± 1.0 kcal/mol  (addition)
- CC(=O)NC1=C=CC(=[NH2+])C=C1.[O-]OO: barrier 34.2 ± 2.2 kcal/mol   reaction energy 25.0 ± 2.2 kcal/mol  (hydrogen transfer between molecules)

Reactions of C=NC(F)C1(F)C[SiH2]C1
- C=NC(F)C(=C)C[SiH2]F: barrier 38.5 ± 0.6 kcal/mol   reaction energy -41.3 ± 0.6 kcal/mol
- F[C@@H]1N2CC[C@@]1(F)C[SiH2]2: barrier 55.1 ± 0.6 kcal/mol   reaction energy -29.8 ± 0.6 kcal/mol
- FC/N=C/C1(F)C[SiH2]C1: barrier 61.6 ± 0.6 kcal/mol   reaction energy -0.7 ± 0.6 kcal/mol  ([1,3] shift of a group)

Reactions of C=C/C(OC)=C(/C)CC
- C/C=C(C)\C(=C/C)OC: barrier 41.0 ± 0.4 kcal/mol   reaction energy -3.1 ± 0.4 kcal/mol  ([1,5] hydrogen shift)
- CCC1(C)CC=C1OC: barrier 42.4 ± 0.4 kcal/mol   reaction energy 3.4 ± 0.4 kcal/mol  (ring closure (ring of 4))
- C=C[C-]([O+]=C)C(C)CC: barrier 61.1 ± 0.4 kcal/mol   reaction energy 42.4 ± 0.4 kcal/mol  ([1,4] hydrogen shift)
- C=O.CC=C=C(C)CC: barrier 61.4 ± 0.4 kcal/mol   reaction energy 22.9 ± 0.4 kcal/mol  (loss of formaldehyde)
- C/C=C(/OC)C1(C)CC1: barrier 67.8 ± 2.0 kcal/mol   reaction energy 5.8 ± 0.4 kcal/mol

Reactions of CC(C)CC(N)=O.CP(C)C
- CC(C)CC(N)(O)CP(C)C: barrier 76.4 ± 0.8 kcal/mol   reaction energy 4.9 ± 0.8 kcal/mol  (addition)
- C.CC(C)CC(=O)NP(C)C: barrier 80.7 ± 0.8 kcal/mol   reaction energy -7.6 ± 0.8 kcal/mol
- CC(C)CC(C)(N)OP(C)C: barrier 99.7 ± 0.8 kcal/mol   reaction energy -2.9 ± 0.8 kcal/mol